Loss of formaldehyde, calculated (gas phase, no zero-point energy; products apart; closed-shell steps only)

(barrier, reaction energy; kJ/mol)
C[C@@H](O)[Si@@H](O)C=O | C=O.C[C@H]1O[Si@@H]1O | 263 ± 2 | 44 ± 2
OCCc1ccncc1 | C=O.Cc1ccncc1 | 351 ± 9 | 79 ± 3
C1OC2NN=C12 | C=O.N#CC=N | 130 ± 2 | -266 ± 2
OCCc1ccncc1 | C=C1C=CN=CC1.C=O | 258 ± 3 | 212 ± 3
O=C(O)CCCO | C=O.CCC(=O)O | 396 ± 1 | 81 ± 1
OCCCCO | C=O.CCCO | 392 ± 1 | 85 ± 1
CC[C@@](C=O)(C(F)=S)[C@@H](O)F | C/C=C(/C(F)=S)C(O)F.C=O | 272 ± 3 | 121 ± 3
COCC(O)CF | C=O.CC(O)CF | 389 ± 9 | 35 ± 2
OCCc1ccco1 | C=C1C=CCO1.C=O | 314 ± 1 | 146 ± 1
CCCCO | C=O.CCC | 387 ± 1 | 75 ± 1